Calculated reactions, lowest barriers found (gas phase, no zero-point energy; products apart; from a machine-learned potential, ±0.03 eV)

Reactant: CC#CC(=C=S)OC
Product: C=C=C1C(S)=C1OC
Reaction energy: 1.33 eV
Barrier: 2.12 eV

Reactant: CC#CC(=C=S)OC
Product: C=O.CC=C=C=C=S
Reaction energy: 0.32 eV
Barrier: 2.32 eV

Reactant: CC#CC(=C=S)OC
Product: C=C=C=C(C=S)OC
Reaction energy: -0.12 eV
Barrier: 2.78 eV